[R]CN with acetic acid (addition): calculated barriers against R (gas phase, no zero-point energy; relative to separate molecules; lowest routes found; ±0.6 kcal/mol)

R = methylthio: CC(=O)O.CSCN → CSCNC(C)(O)O

| R | barrier (kcal/mol) | reaction energy (kcal/mol) |
|---|---|---|
| hydroxymethyl | 39.1 | 2.6 |
| methylthio | 39.7 | 3.4 |
| trifluoromethyl | 40.6 | 3.1 |
| methoxy | 40.8 | 3.7 |
| methylsulfinyl | 43.0 | -1.1 |
| phenoxy | 46.5 | 4.1 |